Computed reactions and barriers (electronic energies, gas phase; relative to the pair in contact; products in contact; ±0.7 kcal/mol)

reactant: C=CC[C:1](=O)SC.C=C[O-:2]
product: C=CC[C:1]([O-])(SC)[O:2]C=C
bonds: formed C1–O2
reaction energy: -4.8 kcal/mol
barrier: 2.5 kcal/mol

reactant: C=C[CH2:1]C(=O)SC.C=C[O-:2]
product: C=C/[CH:1]=C(\[O-])SC.C=C[OH:2]
bonds: broken C1–H3; formed H3–O2
reaction energy: -10.3 kcal/mol
barrier: 2.7 kcal/mol

reactant: C=[CH:1]CC(=O)SC.[O-]C=[CH2:2]
product: C=[C-:1]CC(=O)SC.O=C[CH3:2]
bonds: broken C1–H3; formed H3–C2
reaction energy: 30.1 kcal/mol
barrier: 32.1 kcal/mol

reactant: C=C[O-:3].C=[CH:2][CH2:1]C(=O)SC
product: C=C[O:3][CH:2]=C.CSC([O-])=[CH2:1]
bonds: broken C1–C2; formed C2–O3
reaction energy: 16.6 kcal/mol
barrier: 41.1 kcal/mol

reactant: C=C[CH2:1][C:2](=O)[S:3]C.C=C[O-:4]
product: C=C[CH2:1][O:4]C=C.C[S-:3].[O+]#[C-:2]
bonds: broken C1–C2, C2–S3; formed C1–O4
reaction energy: 15.7 kcal/mol
barrier: 50.1 kcal/mol

reactant: C=CCC(=O)[S:1][CH3:2].C=C[O-:3]
product: C=CCC(=O)[S-:1].C=C[O:3][CH3:2]
bonds: broken S1–C2; formed C2–O3
reaction energy: -8.9 kcal/mol
barrier: 56.7 kcal/mol